Calculated relative energies of isomers, kJ/mol (gas phase, no zero-point energy; best shapes found; from a machine-learned potential)

isomer,energy
CC(C)([SiH3])C1=CNCC1,0
CC(C)([SiH3])C1(C=N)CC1,70 ± 3
C=[NH+][CH-]C(=C)C(C)(C)[SiH3],175 ± 3

isomer,energy
C=C(/C=N\S)CN,0
CC1(/C=N/S)CN1,24 ± 9
CC(=C=NS)CN,30 ± 9
C/C(=C\N=S)CN,32 ± 9